Easiest reactions found, calculated (gas phase, no zero-point energy; reactants and products apart; closed-shell steps only; from a machine-learned potential)

From C[BH-](C)[NH+]1CC1CC(=O)O

| product | barrier (kJ/mol) | reaction energy (kJ/mol) |
|---|---|---|
| CB(C)NC(C)CC(=O)O | 231 ± 9 | -221 ± 3 |

From COC(=O)SN(S)C#CO

| product | barrier (kJ/mol) | reaction energy (kJ/mol) |
|---|---|---|
| COC(=S)OC(O)=C=NS | 143 ± 3 | -59 ± 3 |
| COC(=O)S[N+]([S-])=C=CO | 155 ± 3 | -9 ± 3 |
| COC(O)=S.OC#CN=S | 170 ± 3 | +95 ± 9 |
| COC(=O)SC(O)=C=NS | 171 ± 9 | -136 ± 3 |
| COC(=O)SN=C=C=O.S | 233 ± 3 | -36 ± 3 |
| COC(=O)S[N+](S)=C=C[O-] | 238 ± 3 | +1 ± 3 |

From C=CC(C)(F)CCl

| product | barrier (kJ/mol) | reaction energy (kJ/mol) |
|---|---|---|
| C=CC(=C)CCl.F | 252 ± 2 | +55 ± 2 |
| C=C/C(C)=C/Cl.F | 259 ± 2 | +43 ± 2 |
| C/C(=C/CF)CCl | 268 ± 2 | +14 ± 2 |
| C=C=C(C)CCl.F | 295 ± 2 | +104 ± 2 |
| C=CC(F)(Cl)CC | 309 ± 2 | -3 ± 2 |
| C[C@@H]1C[C@]1(F)CCl | 349 ± 9 | +37 ± 2 |

From CCC(C)O/C(C)=N\C

| product | barrier (kJ/mol) | reaction energy (kJ/mol) |
|---|---|---|
| C=CCC.CNC(C)=O | 210 ± 3 | +4 ± 3 |
| C/N=C(/C)O.C=CCC | 265 ± 3 | +64 ± 3 |
| C/C=C\C.C/N=C(/C)O | 275 ± 3 | +58 ± 3 |
| C=C=NC.CCC(C)O | 287 ± 3 | +136 ± 3 |

From CB(C)CCC(=O)O

| product | barrier (kJ/mol) | reaction energy (kJ/mol) |
|---|---|---|
| CB(C)CC=C(O)O | 323 ± 2 | +117 ± 2 |
| CCB(C)C.O=C=O | 335 ± 2 | -6 ± 2 |
| CB(C)CCO.[C-]#[O+] | 465 ± 2 | +126 ± 2 |

From C=C(F)NCC.CC(C=N)N=O

| product | barrier (kJ/mol) | reaction energy (kJ/mol) |
|---|---|---|
| CC/N=C(/F)C[C@@H](N)[C@H](C)N=O | 108 ± 4 | -114 ± 4 |

From CC(=O)[OH+]Cc1ccco1

| product | barrier (kJ/mol) | reaction energy (kJ/mol) |
|---|---|---|
| CC(=[OH+])OCc1ccco1 | 111 ± 2 | -80 ± 2 |

From C/C=C\C(=C\O)OCCl

| product | barrier (kJ/mol) | reaction energy (kJ/mol) |
|---|---|---|
| Cl.O/C=C1\OC[C@@H]2C[C@H]12 | 295 ± 3 | +21 ± 3 |
| C/C=C\[C-](CO)/[O+]=C/Cl | 324 ± 9 | +198 ± 9 |